Loss of formaldehyde, calculated barrier and reaction energy (gas phase, electronic energies; products apart; from a machine-learned potential, ±0.03 eV)

barrier, reaction energy in eV
C=C=C(N)C(OC)SS>>C=C/C(N)=C/SS.C=O  2.06  -0.41
C=C1C[C@@H](C)[C@]1(O)OC>>C=O.CC1=C(O)C(C)C1  2.20  +0.63
COC1ON=C(C)C1=S>>C=O.Cc1nocc1S  1.57  +0.11
C=NC(C)OCF>>C/C=N/CF.C=O  2.18  +0.61
C/C=C(/ON)OCO>>C=O.CCC(=O)ON  1.14  -0.53
C/C(OCO)=C(\O)CS>>C/C(O)=C(\O)CS.C=O  2.07  +0.67